Computed reactions and barriers (gas phase, electronic energies; relative to the pair in contact; products in contact; ±2 kJ/mol)

C[C:3]#[O+:4].FCCc1c[cH:1]cc[cH:2]1 → C[C:3]1=[O+:4][C@@H:1]2C=C[C@H:2]1C(CCF)=C2 ([4+2] cycloaddition): formed C1–O4, C2–C3; activation energy 56 kJ/mol; ΔE = 16 kJ/mol

C[C:3]#[O+:4].FCC[c:1]1cc[cH:2]cc1 → C[C:3]1=[O+:4][C@H:2]2C=C[C@:1]1(CCF)C=C2 ([4+2] cycloaddition): formed C1–C3, C2–O4; activation energy 85 kJ/mol; ΔE = 34 kJ/mol

[OH3+:3].c1csc([CH2:1][F:2])c1 → C1=CC(=[CH2:1])[S+]=C1.[FH:2].[OH2:3] (loss of hydrogen fluoride): broken C1–F2, O3–H4; formed F2–H4; activation energy 15 kJ/mol; ΔE = -49 kJ/mol

FC[c:1]1cccs1.[OH3+:2] → FC[CH:1]1C=CC=[S+]1.[OH2:2] (hydrogen transfer between molecules): broken O2–H3; formed C1–H3; activation energy 42 kJ/mol; ΔE = 0 kJ/mol

FCc1scc[cH:1]1.[OH3+:2] → FCC1=[S+]C=C[CH2:1]1.[OH2:2] (hydrogen transfer between molecules): broken O2–H3; formed C1–H3; activation energy 42 kJ/mol; ΔE = 14 kJ/mol